Lowest calculated barriers found (gas phase, no zero-point energy; relative to separate molecules; products apart, ions in contact; closed-shell steps only; from a machine-learned potential)

Reactions of FC(F)/C=C/CBr
→ FC(F)[C@H]1C[C@@H]1Br: Ea = 259 ± 9 kJ/mol   ΔE = 29 ± 2 kJ/mol
→ Br.C=CC=C(F)F: Ea = 263 ± 2 kJ/mol   ΔE = 88 ± 2 kJ/mol  (loss of hydrogen bromide)
→ F/C=C/C(F)CBr: Ea = 277 ± 2 kJ/mol   ΔE = 31 ± 2 kJ/mol  ([1,3] shift of a group)
→ F.FC=C=CCBr: Ea = 338 ± 2 kJ/mol   ΔE = 149 ± 2 kJ/mol  (loss of hydrogen fluoride)
→ F.F/C=C/C=C/Br: Ea = 340 ± 2 kJ/mol   ΔE = 76 ± 2 kJ/mol  (loss of hydrogen fluoride)

---

Reactions of C[C@]1(C#N)[C@@H](N)NCC1(F)F
→ CC1(C#N)C=NCC1(F)F.N: Ea = 224 ± 3 kJ/mol   ΔE = 59 ± 3 kJ/mol  (loss of ammonia)
→ CC(C#N)(C=N)C(F)(F)CN: Ea = 240 ± 3 kJ/mol   ΔE = 49 ± 3 kJ/mol
→ C[C@@]12[C]NN(CC1(F)F)[C@@H]2N: Ea = 370 ± 3 kJ/mol   ΔE = 254 ± 3 kJ/mol

---

Reactions of B[C@H]1[C@@H]2C[C@H]12.O=C=S
→ O=CSB[C@H]1[C@@H]2C[C@H]12: Ea = 63 ± 2 kJ/mol   ΔE = -55 ± 2 kJ/mol  (addition)
→ BOC(=S)[C@@H]1[C@H]2C[C@H]21: Ea = 143 ± 2 kJ/mol   ΔE = -61 ± 2 kJ/mol

---

Reactions of C[C@H](O)[C@H](C)C=N
→ C[C@H]1[C@H](C)O[C@H]1N: Ea = 228 ± 2 kJ/mol   ΔE = 32 ± 2 kJ/mol
→ C/C=C/N.C=CO: Ea = 247 ± 2 kJ/mol   ΔE = 118 ± 2 kJ/mol
→ C/C=C(\C)C=N.O: Ea = 285 ± 2 kJ/mol   ΔE = 46 ± 2 kJ/mol  (loss of water)
→ C=CC(C)C=N.O: Ea = 307 ± 2 kJ/mol   ΔE = 77 ± 2 kJ/mol  (loss of water)
→ C/C(=C/N)C(C)O: Ea = 308 ± 2 kJ/mol   ΔE = 11 ± 2 kJ/mol  ([1,3] hydrogen shift)
→ CC=O.CCC=N: Ea = 387 ± 2 kJ/mol   ΔE = 70 ± 2 kJ/mol  (loss of acetaldehyde)
→ C.CC(C=N)C=O: Ea = 391 ± 2 kJ/mol   ΔE = 64 ± 2 kJ/mol  (loss of methane)

---

Reactions of C=C(C#CS)C(C)CC
→ C=C(C=C=S)C(C)CC: Ea = 179 ± 3 kJ/mol   ΔE = -57 ± 3 kJ/mol
→ C/C=C/C.C=C=C=CS: Ea = 264 ± 3 kJ/mol   ΔE = 134 ± 3 kJ/mol
→ C=C1/C(=C\S)CCC1C: Ea = 295 ± 9 kJ/mol   ΔE = -127 ± 3 kJ/mol

---

Reactions of CS(=O)/C=C\CBr
→ C[S+]1C=CCO1.[Br-]: Ea = 144 ± 2 kJ/mol   ΔE = 87 ± 2 kJ/mol  (loss of bromide)
→ C[S+](O)/C=C\[CH-]Br: Ea = 165 ± 2 kJ/mol   ΔE = 89 ± 2 kJ/mol  ([1,5] hydrogen shift)
→ C[S+](O)/[C-]=C\CBr: Ea = 204 ± 2 kJ/mol   ΔE = 149 ± 2 kJ/mol  ([1,3] hydrogen shift)
→ [CH2-][S+](O)/C=C\CBr: Ea = 216 ± 2 kJ/mol   ΔE = 122 ± 2 kJ/mol  ([1,3] hydrogen shift)